Computed reactions, easiest found (electronic energies, gas phase; ±3 kJ/mol)

# CC#C/N=C(/N)C(C)=N

| product | barrier (kJ/mol) | reaction energy (kJ/mol) | kind |
|---|---|---|---|
| CC1=C=NC(N)=C(C)N1 | 161 | 47 | ring closure (ring of 6) |